Calculated reactions, lowest barriers found (gas phase, electronic energies; reactants and products apart; closed-shell steps only; ±0.7 kcal/mol)

{"reactant": "C=C1C=CC1S.CC(S)CC#N", "reactions_kcal_mol": [{"product": "C[C@@H](S)CC1=N[C@H]2C=C(C1)[C@@H]2S", "barrier": 41, "reaction_energy": 23, "type": "[4+2] cycloaddition"}, {"product": "C[C@@H](S)CC1=NCC2=C[C@@H]1[C@H]2S", "barrier": 41, "reaction_energy": 21, "type": "[4+2] cycloaddition"}]}

{"reactant": "NOC(Br)CCl", "reactions_kcal_mol": [{"product": "Br.NO/C=C/Cl", "barrier": 42, "reaction_energy": 25, "type": "loss of hydrogen bromide"}, {"product": "C=C(Br)ON.Cl", "barrier": 72, "reaction_energy": 22, "type": "loss of hydrogen chloride"}]}